Loss of ethylene, calculated (gas phase, no zero-point energy; products apart; closed-shell steps only; machine-learned potential)

barrier, reaction energy in kJ/mol
CCC(C)(C#N)C#CN | C=C.CC(=C=CN)C#N | 238 ± 3 | 94 ± 3
C=C(Cl)C(=O)CCC | C=C.C=C(O)C(=C)Cl | 259 ± 2 | 149 ± 2
C=C(Cl)C(=S)/C(CC)=N/C | C=C.C=C(Cl)C(S)=C=NC | 243 ± 3 | 136 ± 3
C=C(C(=O)Cl)N(O)CC | C/C(=N\O)C(=O)Cl.C=C | 246 ± 3 | 39 ± 3
CC#CC(C)(CC)NC | C=C.CC=C=C(C)NC | 266 ± 3 | 105 ± 3
CCN(C)CC#N | C=C.CNCC#N | 307 ± 2 | 95 ± 2
C=CC1(O)CCCOC1 | C=C.O=C1CCCOC1 | 368 ± 2 | 72 ± 2
CCN/C(F)=C/O | C=C.N=C(F)CO | 216 ± 2 | 45 ± 2
C=C(C)/C=C/OCC | C=C.C=C(C)CC=O | 217 ± 1 | 64 ± 1
C=C(F)C(/C=C/N)=N\OCC | C=C.C=C(F)C(/C=C/N)N=O | 278 ± 3 | 162 ± 3
C=C(SCC)C(=N)CO | C=C.CC(=S)C(=N)CO | 195 ± 3 | 100 ± 3
CC[C@@H]1C(=S)C[C@H]1C | C=C.CC1C=C(S)C1 | 237 ± 3 | 146 ± 2